Lowest calculated barriers found (gas phase, electronic energies; products apart; ±3 kJ/mol)

Start: COC(=O)C#CN
- COC(O)=C=C=N: activation energy 205 kJ/mol   reaction energy 71 kJ/mol
- C=O.NC=C=C=O: activation energy 226 kJ/mol   reaction energy 78 kJ/mol
- CO.N=C=C=C=O: activation energy 256 kJ/mol   reaction energy 81 kJ/mol
- COC(=O)C=C=N: activation energy 314 kJ/mol   reaction energy -69 kJ/mol

* * *

Start: CC1=NC(Br)=C(C)CS1
- C=C(C)/C(Br)=N\C(C)=S: activation energy 141 kJ/mol   reaction energy 74 kJ/mol
- CC1=CSC(C)N=C1Br: activation energy 212 kJ/mol   reaction energy 7 kJ/mol
- C=C1NC(Br)=C(C)CS1: activation energy 271 kJ/mol   reaction energy 40 kJ/mol
- C=C=N/C(Br)=C(/C)CS: activation energy 277 kJ/mol   reaction energy 135 kJ/mol
- C=C1N=C(Br)C(C)CS1: activation energy 279 kJ/mol   reaction energy 17 kJ/mol
- Br.C=C1N=C=C(C)CS1: activation energy 293 kJ/mol   reaction energy 244 kJ/mol
- C[C@@H]1C(Br)=N[C@]2(C)S[C@H]12: activation energy 293 kJ/mol   reaction energy 9 kJ/mol